Calculated reactions, lowest barriers found (gas phase, no zero-point energy; products apart; from a machine-learned potential)

Reactions of C#CC#CPC

| product | barrier (eV) | reaction energy (eV) | kind |
|---|---|---|---|
| C#CC1=P(C)=C1 | 2.20 ± 0.09 | +0.21 ± 0.02 |  |
| C[PH]#CC1=C=C1 | 2.47 ± 0.02 | +2.30 ± 0.02 | ring closure (ring of 3) |
| C=C=C=C1CP1 | 3.49 ± 0.02 | +0.41 ± 0.02 |  |
| C#CC#C.C=P | 4.18 ± 0.02 | +1.56 ± 0.02 |  |

Reactions of SC1=N[C@@]2(Cl)CC[C@H]2C1

| product | barrier (eV) | reaction energy (eV) | kind |
|---|---|---|---|
| S=C1C[C@@H]2CC[C@]2(Cl)N1 | 1.33 ± 0.03 | -0.44 ± 0.03 | [1,3] hydrogen shift |
| Cl.SC1=CC2CCC2=N1 | 2.37 ± 0.03 | +1.44 ± 0.03 | loss of hydrogen chloride |
| Cl.S=C1CC2CCC2=N1 | 2.48 ± 0.03 | +1.21 ± 0.03 | loss of hydrogen chloride |
| SC1=CCCCC(Cl)=N1 | 3.03 ± 0.03 | +0.08 ± 0.03 |  |
| SC1C=CCCC(Cl)=N1 | 3.20 ± 0.03 | +0.30 ± 0.03 |  |
| C[C@@H]1CC[C@]1(Cl)N=C=S | 3.29 ± 0.03 | +0.12 ± 0.03 |  |